Isomers by computed energy, kJ/mol (gas phase, no zero-point energy; best shapes found; from a machine-learned potential, ±3 kJ/mol)

CCC1(OC)PNCS1 < CC/C(OC)=P/NCS < CC/C(OC)=P\NCS < C/C=C(\OC)PNCS < C=NPC(S)(CC)OC
0, 64, 66, 73, 87

CC#C/C(C)=C/CBr < C=C(C#CC)CCBr < C=C=C=C(C)CCBr < CC#C[C@@]1(C)C[C@H]1Br
0, 3, 45, 46